Computed reactions and barriers (electronic energies, gas phase; products apart; closed-shell steps only)

C[C:1](C)=C=[N:2][N:3]1C[CH2:4]1 → C1[N:3]=[CH:4]1.C[CH:1](C)C#[N:2] (fragmentation): broken N2-N3, C4-H5; formed C1-H5; barrier 26.6 ± 0.6 kcal/mol   energy change -19.5 ± 0.6 kcal/mol


NCC1([CH:1]2[CH:2]=C[CH2:3][O:4]2)CC1 → NCC1([C:1]([CH2:2]C=[CH2:3])=[O:4])CC1 (rearrangement): broken C1-H5, C3-O4; formed C2-H5; barrier 64.8 ± 0.7 kcal/mol   energy change -5.9 ± 0.7 kcal/mol

N[CH2:1][C:2]1(C2C=CCO2)C[CH2:3]1 → N/[CH:1]=[C:2](/C[CH3:3])C1C=CCO1 (rearrangement): broken C1-H4, C2-C3; formed C3-H4; barrier 73.5 ± 2.1 kcal/mol   energy change -8.8 ± 0.7 kcal/mol

C1CC1(C[NH2:1])C1OC[CH:3]=[CH:2]1 → C1CC12C[NH:1][C@H:3]1CO[C@@H]2[CH2:2]1 (rearrangement): broken N1-H4; formed N1-C3, C2-H4; barrier 103.3 ± 0.8 kcal/mol   energy change -8.4 ± 0.7 kcal/mol

NCC1(C2OC[CH:2]=[CH:1]2)C[CH2:3]1 → NC[C@]12C[C@H:3]1[C@@H:2]1CO[C@H]2[CH2:1]1 (rearrangement): broken C3-H4; formed C1-H4, C2-C3; barrier 110.7 ± 0.7 kcal/mol   energy change -9.0 ± 0.7 kcal/mol


C/C(=C/C(C(C)O)=[CH2:1])[NH2:2] → CC(/C=C(/C(C)O)[CH3:1])=[NH:2] ([1,5] hydrogen shift): broken N2-H3; formed C1-H3; barrier 32.4 ± 0.6 kcal/mol   energy change 0.0 ± 0.6 kcal/mol

C/C(=C/C(C(C)O)=[CH2:1])[NH2:2] → CC(/C=C(\C(C)O)[CH3:1])=[NH:2] ([1,5] hydrogen shift): broken N2-H3; formed C1-H3; barrier 65.8 ± 0.6 kcal/mol   energy change -2.9 ± 0.6 kcal/mol

C=C(/C=C(/[CH3:1])[NH2:2])C(C)O → C=C([CH-]C(=[CH2:1])[NH3+:2])C(C)O ([1,3] hydrogen shift): broken C1-H3; formed N2-H3; barrier 76.0 ± 0.7 kcal/mol   energy change +56.0 ± 0.6 kcal/mol

C=[C:1](/C=C(/C)N)[CH:2](C)[OH:3] → C=[CH:1]/C=C(/C)N.C[CH:2]=[O:3] (loss of acetaldehyde): broken C1-C2, O3-H4; formed C1-H4; barrier 82.2 ± 0.7 kcal/mol   energy change +15.4 ± 0.6 kcal/mol


C[CH:1]1CCCS[B:2]1[C:3](=C=O)[Br:4] → C[CH:1]1CCCS[B:2]([Br:4])[C:3]1=C=O (rearrangement): broken C1-B2, C3-Br4; formed C1-C3, B2-Br4; barrier 53.2 ± 0.8 kcal/mol   energy change -26.2 ± 0.8 kcal/mol

O=C=C(Br)[B:3]1SCCC[CH:2]1[CH3:1] → O=C=C(Br)[BH:3]SCCC[CH:2]=[CH2:1] (rearrangement): broken C1-H4, C2-B3; formed B3-H4; barrier 54.8 ± 0.8 kcal/mol   energy change +27.8 ± 0.8 kcal/mol

O=[C:3]=[C:2](Br)B1SCCCC1[CH3:1] → O=[C:3]1[CH2:1][C@H]2CCCSB2[C@@H:2]1Br (rearrangement): broken C1-H4; formed C1-C3, C2-H4; barrier 62.6 ± 0.8 kcal/mol   energy change -11.8 ± 0.8 kcal/mol

C[CH:1]1B(C(Br)=C=O)SC[CH2:3][CH2:2]1 → C[C:1](B(SC[CH3:3])C(Br)=C=O)=[CH2:2] (rearrangement): broken C1-H4, C2-C3; formed C3-H4; barrier 104.9 ± 0.8 kcal/mol   energy change +18.5 ± 0.8 kcal/mol